Dissociation, calculated (gas phase, electronic energies; from a machine-learned potential, ±0.7 kcal/mol)

(barrier; kcal/mol)
NC(N)(Br)N1CO1 → NC(N)=[N+]1CO1.[Br-]: 10.3
CC#CC(Br)(NC)C1=CC1 → CC#C/C(=[NH+]\C)C1=CC1.[Br-]: 12.5
CC#CC(Br)(NC)C1=CC1 → CC#C/C(=[NH+]/C)C1=CC1.[Br-]: 13.1
CC[C@H](O)[C@@]1(Br)CCN1 → CCC(O)C1=[NH+]CC1.[Br-]: 20.3